Calculated reactions, lowest barriers found (electronic energies, gas phase; relative to the pair in contact; products in contact; from a machine-learned potential)

# CC(=O)OC1CS1.[Cl-]
- CC(=O)OC(Cl)C[S-]: Ea = 16.3 ± 0.6 kcal/mol, reaction energy +4.2 ± 0.6 kcal/mol
- CC(=O)Cl.O=CC[S-]: Ea = 26.4 ± 0.6 kcal/mol, reaction energy +12.6 ± 0.6 kcal/mol
- C=COC(C)=O.[S-]Cl: Ea = 29.4 ± 0.7 kcal/mol, reaction energy +20.5 ± 0.6 kcal/mol

* * *

# C#CCC1CS1.[BH4-]
- B.C#CCC(C)[S-]: Ea = 13.6 ± 0.5 kcal/mol, reaction energy -6.4 ± 0.5 kcal/mol
- B.C#CCCC[S-]: Ea = 15.8 ± 0.5 kcal/mol, reaction energy -2.5 ± 0.5 kcal/mol
- C#CCC=C.[BH3-]S: Ea = 29.2 ± 0.5 kcal/mol, reaction energy -25.6 ± 0.5 kcal/mol

* * *

# C[S-].N#Cc1ccc(C2CS2)cc1
- CSC(C[S-])c1ccc(C#N)cc1: Ea = 7.0 ± 0.9 kcal/mol, reaction energy -15.4 ± 0.9 kcal/mol

* * *

# C[O-].Nc1ccc(C2CS2)cc1
- COCC([S-])c1ccc(N)cc1: Ea = 2.8 ± 0.8 kcal/mol, reaction energy -31.0 ± 0.8 kcal/mol
- COC(C[S-])c1ccc(N)cc1: Ea = 6.7 ± 0.8 kcal/mol, reaction energy -29.7 ± 0.8 kcal/mol

* * *

# C1CS1.O=N[O-]
- O=NOCC[S-]: Ea = 11.9 ± 0.5 kcal/mol, reaction energy -1.2 ± 0.4 kcal/mol
- C=C[S-].O=NO: Ea = 51.1 ± 2.0 kcal/mol, reaction energy -4.9 ± 0.4 kcal/mol

* * *

# BrC1CS1.C[S-]
- CSCC=S.[Br-]: Ea = 5.2 ± 0.4 kcal/mol, reaction energy -40.5 ± 0.5 kcal/mol
- CSC(Br)C[S-]: Ea = 11.3 ± 0.4 kcal/mol, reaction energy -24.7 ± 0.4 kcal/mol
- CSC1CS1.[Br-]: Ea = 16.1 ± 0.6 kcal/mol, reaction energy -39.0 ± 0.5 kcal/mol